Computed reactant, transition state and product (gas phase, no zero-point energy; ±0.7 kcal/mol)

CC(N)(O)/C(=C/S)CO → C=C(C=S)C(C)(N)O.O (loss of water)

Start (Å)
C 1.45 1.19 -0.55
C 0.68 0.57 0.60
N 0.24 1.61 1.49
O 1.61 -0.33 1.23
C -0.51 -0.23 0.09
C -1.77 0.18 0.28
S -3.22 -0.60 -0.31
C -0.20 -1.48 -0.68
O -0.54 -1.27 -2.06
H 2.33 1.69 -0.16
H 0.82 1.90 -1.06
H 1.76 0.42 -1.25
H 1.04 2.13 1.82
H -0.22 1.22 2.31
H 1.16 -0.76 1.96
H -1.97 1.09 0.82
H -2.65 -1.24 -1.34
H -0.79 -2.31 -0.28
H 0.86 -1.72 -0.58
H -0.24 -2.03 -2.56

Saddle point (Å), 30 kcal/mol above the start
C 1.30 1.30 -0.57
C 0.70 0.58 0.63
N 0.27 1.56 1.60
O 1.77 -0.25 1.11
C -0.48 -0.28 0.23
C -1.79 0.15 0.29
S -3.07 -0.59 -0.54
C -0.23 -1.53 -0.40
O -0.71 -1.36 -2.10
H 2.16 1.89 -0.25
H 0.55 1.95 -1.01
H 1.63 0.58 -1.31
H 1.06 2.11 1.90
H -0.13 1.11 2.42
H 1.44 -0.71 1.89
H -2.01 1.05 0.85
H -1.68 -1.12 -1.82
H -0.94 -2.32 -0.17
H 0.80 -1.84 -0.52
H -0.78 -2.25 -2.48

Product (Å), 4 kcal/mol from the start
C 1.14 1.71 -0.37
C 0.80 0.74 0.74
N 0.28 1.48 1.88
O 2.02 0.07 1.03
C -0.28 -0.24 0.28
C -1.61 0.33 0.07
S -2.83 -0.32 -0.80
C -0.02 -1.54 0.09
O -1.26 -2.76 -2.63
H 1.88 2.43 -0.00
H 0.26 2.25 -0.70
H 1.57 1.17 -1.21
H 0.97 2.13 2.20
H 0.04 0.85 2.64
H 1.86 -0.54 1.76
H -1.77 1.29 0.54
H -1.80 -2.07 -2.22
H -0.81 -2.22 -0.21
H 0.97 -1.94 0.22
H -1.56 -2.81 -3.54

Changing bonds at start, saddle and product (Å; atoms numbered as listed): S7–H17 1.34, 1.96, 2.48; C8–O9 1.43, 1.78, 3.23; O9–H17 2.24, 1.04, 0.96


C=C1CCC(Cl)=C=C1OC → C=[O+][C-]1C=C(Cl)CCC1=C ([1,4] hydrogen shift)

Start (Å)
C 0.34 -1.09 -2.12
C 0.38 -0.72 -0.83
C 1.58 -0.94 0.06
C 1.65 0.06 1.23
C 0.30 -0.07 1.89
Cl 0.25 -0.79 3.46
C -0.78 0.11 1.14
C -0.71 0.06 -0.21
O -1.52 0.70 -1.07
C -2.46 1.58 -0.45
H -0.54 -0.90 -2.72
H 1.18 -1.57 -2.59
H 2.49 -0.88 -0.54
H 1.54 -1.95 0.48
H 1.80 1.07 0.86
H 2.46 -0.19 1.91
H -1.95 2.44 -0.02
H -2.99 1.05 0.34
H -3.14 1.90 -1.23

Saddle point (Å), 28 kcal/mol above the start
C 0.56 -0.73 -2.32
C 0.43 -0.61 -0.99
C 1.50 -0.98 0.01
C 1.54 -0.02 1.21
C 0.16 0.01 1.81
Cl -0.01 -0.37 3.49
C -0.89 0.12 0.99
C -0.73 0.01 -0.38
O -1.72 0.54 -1.11
C -2.49 1.38 -0.30
H -0.24 -0.43 -2.98
H 1.47 -1.12 -2.75
H 2.47 -1.01 -0.50
H 1.31 -1.99 0.39
H 1.83 0.98 0.88
H 2.28 -0.35 1.94
H -2.00 2.33 -0.09
H -2.09 0.68 0.94
H -3.50 1.44 -0.66

Product (Å), 3 kcal/mol from the start
C 0.58 -0.38 -2.31
C 0.43 -0.40 -0.97
C 1.48 -0.99 -0.06
C 1.68 -0.15 1.20
C 0.36 0.11 1.85
Cl 0.32 0.26 3.56
C -0.78 0.25 1.12
C -0.73 0.10 -0.29
O -1.77 0.44 -1.06
C -2.86 1.09 -0.67
H -0.18 0.03 -2.96
H 1.47 -0.78 -2.77
H 2.42 -1.10 -0.60
H 1.15 -1.99 0.25
H 2.16 0.80 0.95
H 2.34 -0.67 1.90
H -2.90 1.56 0.30
H -1.71 0.45 1.62
H -3.57 1.24 -1.45

Changing bonds at start, saddle and product (Å; atoms numbered as listed): C10–H18 1.09, 1.47, 2.64; C7–H18 2.54, 1.32, 1.08